Computed reactions and their energies (gas phase, no zero-point energy; products apart; closed-shell steps only; machine-learned potential, ±0.8 kcal/mol)

product, reaction energy (kcal/mol)

COC(=O)c1cc(=O)[nH]c(=O)[nH]1
COC(=O)C(=N)C=C=O.N=C=O	+58.3
COC(=O)C1=NC(=O)NC(=O)C1	+20.2
COC(=O)/C(=C/C(N)=O)N=C=O	+24.5
COC(=O)/C(=C/C(=N)O)N=C=O	+36.2
NCc1cc(=O)[nH]c(=O)[nH]1
NCc1cc(=O)[nH]c(O)n1	+12.3
N=C(C=C=O)CN.N=C=O	+58.6
NCC1=NC(=O)NC(=O)C1	+17.2
NCC1=CC(=O)[NH2+]C([O-])=N1	+46.4
N=C(O)/C=C(/CN)N=C=O	+37.6
N/C=C1\C=C(O)NC(=O)N1	+25.3
CC(=O)c1cc(=O)[nH]c(=O)[nH]1
CC(=O)c1cc(=O)nc(O)[nH]1	+16.3
CC(=O)c1cc(=O)[nH]c(O)n1	+12.7
CC(=O)c1cc(O)nc(=O)[nH]1	+12.1
CC(=O)C(=N)C=C=O.N=C=O	+56.5
CC(=O)C1=CC(=O)[NH2+]C([O-])=N1	+47.4
CC(=O)/C(=C/C(N)=O)N=C=O	+23.7
O=c1cc(C(F)(F)F)[nH]c(=O)[nH]1
O=c1nc(O)cc(C(F)(F)F)[nH]1	+11.4
O=c1cc(C(F)(F)F)[nH]c(O)n1	+17.1
N=C(C=C=O)C(F)(F)F.N=C=O	+55.5
O=C1NC(O)=C=C(C(F)(F)F)N1	+52.3
O=C1C=C(C(F)(F)F)N=C([O-])[NH2+]1	+44.0